Loss of acetic acid: 6 computed examples (gas phase, electronic energies; products apart; closed-shell steps only; from a machine-learned potential)

(barrier, reaction energy; kcal/mol)
- CC(=O)OC(C)(O)O → CC(=O)O.CC(=O)O: 12.4 ± 0.3, -1.3 ± 0.3
- CC(O)(O)C(F)F → CC(=O)O.FCF: 86.8 ± 0.5, 1.1 ± 0.5
- CC(O)(O)COc1ccccc1 → CC(=O)O.COc1ccccc1: 83.2 ± 0.5, 0.5 ± 0.5
- CC(=O)OC(O)(O)CC(C)C → CC(=O)O.CC(C)CC(=O)O: 13.4 ± 0.5, -3.0 ± 0.4
- N#CCC(O)(O)CC(=O)O → CC(=O)O.N#CCC(=O)O: 80.1 ± 0.7, 4.3 ± 0.7
- CC(O)(O)c1ccccc1 → CC(=O)O.c1ccccc1: 77.7 ± 0.5, -1.0 ± 0.4